Lowest calculated barriers found (gas phase, electronic energies; products apart; ±0.6 kcal/mol)

reaction, barrier, reaction energy (kcal/mol)
C=C(C)N(C)C#CN>>CC1=[N+](C)[C-]=C(N)C1,31.4,3.1
C=C(C)N(C)C#CN>>C#CC.CN=C=CN,65.2,26.5
C=C(C)N(C)C#CN>>CN1C(=C=N)C1(C)C,65.8,7.5
C=C(C)N(C)C#CN>>C=C(C)N(C)[C]C=N,71.0,10.3